Loss of hydrogen: 6 computed examples (electronic energies, gas phase; products apart; closed-shell steps only)

(barrier, reaction energy; kcal/mol)
- O/C=C/Br → O=C=CBr.[H][H]: 92.6 ± 0.3, 31.0 ± 0.3
- CC/C=C/O → C/C=C\C=O.[H][H]: 96.5 ± 0.2, 25.7 ± 0.2
- COC/C=C\O → CO/C=C\C=O.[H][H]: 69.4 ± 0.2, 24.9 ± 0.2
- CC/C=C/O → CCC=C=O.[H][H]: 91.2 ± 0.2, 27.2 ± 0.2
- O/C=C/C(F)F → O=C=CC(F)F.[H][H]: 92.8 ± 0.4, 28.6 ± 0.4
- CCC(C)(CS)O[SiH3] → CCC1(C)CS[SiH2]O1.[H][H]: 43.0 ± 0.6, -7.6 ± 0.6